Isomers, calculated energies in kJ/mol (gas phase, electronic energies; best shapes found; from a machine-learned potential, ±2 kJ/mol)

C=C/C(C)=C(/C)N=C  0
C=CC1(C)CN=C1C  7
C=C=NC/C(C)=C/C  31
C=CC1(C)CNC1=C  32
C[C@H]1[C@@]2(C)C=N[C@@]12C  88

N/C(=C\Cl)CS  0
NC1(CCl)CS1  10
C=C(N)C(S)Cl  18
[NH3+]/C(=C\Cl)[CH-]S  245

CO/C(Cl)=N/O  0
CO/C(Cl)=[NH+]\[O-]  77
COC(Cl)N=O  84
COC1ON1Cl  159

C=C1C[C@](C)(O)[C@H](C)S1  0
C=C(C)SC(C)C(C)=O  40
C=C1CO[C@H](C)[C@@H](C)S1  55
C=C1CO[C@H](C)[C@H](C)S1  57
C=C1OC[C@H](C)S[C@H]1C  57
C=C(C)SC(C)C(=C)O  88
C/C=C(\C)OCC(C)=S  109